Computed barriers for different R in [R]NCC(=O)O ([1,3] hydrogen shift) (electronic energies, gas phase; closed-shell steps only; lowest routes found; ±0.5 kcal/mol)

R = isopropyl: CC(C)NCC(=O)O → CC(C)NC=C(O)O

R,barrier / kcal/mol,reaction energy / kcal/mol
methyl,75,22
fluoro,74,25
mercapto,76,24
carbamoyl,75,21
trifluoromethoxy,74,20
methylthio,63,24
cyano,74,25
2-hydroxyethyl,76,25
propynyl,75,23
difluoromethyl,74,23
bromo,74,20
hydroxy,75,27
formyl,74,21
oxiranyl,75,22
methylsulfinyl,55,18
dimethylphosphino,74,21
fluoromethyl,74,27
aminomethyl,77,24
chloromethyl,74,27
dihydroxyboryl,76,25
silyl,73,23
methylsulfonyl,58,19
carboxy,49,21
chloro,73,21
isopropyl,75,21
trifluoromethyl,74,26
ethynyl,74,25
cyclopropyl,76,22
vinyl,76,25
2-thienyl,74,22